Loss of hydrogen fluoride, calculated (gas phase, no zero-point energy; products apart; closed-shell steps only; from a machine-learned potential, ±3 kJ/mol)

reaction energy in kJ/mol
O/C(=C\C(F)(F)F)COC(F)(F)F>>F.O/C(C=C(F)F)=C\OC(F)(F)F  125
C=NP(C)CCF>>C=CP(C)N=C.F  53
C[C@H]1[C@@H](CC(=O)F)C[C@@H]1O>>C[C@@H]1[C@@H](O)C[C@@H]1C=C=O.F  134
C[Si](C)(C)C/C(O)=C/CF>>C=CC(=O)C[Si](C)(C)C.F  4
FC1C=C(CBr)OCC1>>BrCC1=CC=CCO1.F  57
COCC#CC(F)F>>COC=C=C=CF.F  88
C/C(O)=C/C(F)(F)F>>CC(O)=C=C(F)F.F  199
C/C=C(\O)CC(F)(F)F>>C/C=C(\O)C=C(F)F.F  123
C#CC(F)(Cl)C=C=C=O>>C#CC(Cl)=C=C=C=O.F  53
C=C(N)[C@H](O)[C@@H](C)F>>C=CC(O)C(=C)N.F  77
CS[C@H](C)[C@](C)(F)Cl>>CS/C(C)=C(\C)Cl.F  60
O/C(=C\C(F)(F)F)CC(F)(F)F>>F.O/C(C=C(F)F)=C/C(F)(F)F  132